Calculated reactions, lowest barriers found (electronic energies, gas phase; reactants and products apart)

{"reactant": "CNBr.N=C(N)C=O", "reactions_kcal_mol": [{"product": "CN(Br)C(O)C(=N)N", "barrier": 24, "reaction_energy": -16, "error": 1, "type": "addition"}, {"product": "CN(Br)C(N)(N)C=O", "barrier": 36, "reaction_energy": -8, "error": 1, "type": "addition"}]}

---

{"reactant": "C=CP[C@H](C)[C@H]([SiH3])OC", "reactions_kcal_mol": [{"product": "C=CC([SiH3])OC.CC=P", "barrier": 50, "reaction_energy": 23, "error": 1}, {"product": "C=CPC(C)C[SiH2]OC", "barrier": 52, "reaction_energy": -44, "error": 1}, {"product": "C.C=C/P=C/C([SiH3])OC", "barrier": 87, "reaction_energy": 15, "error": 2, "type": "loss of methane"}]}